Computed reactions, easiest found (gas phase, electronic energies; reactants and products apart; closed-shell steps only)

{
  "reactant": "C/C(O)=C(/C)F.O=CCP1SS1",
  "reactions_kj_mol": [
    {
      "product": "CC(=O)[C@@](C)(F)[C@H](O)CP1SS1",
      "barrier": 36,
      "reaction_energy": -133,
      "error": 4,
      "type": "addition"
    },
    {
      "product": "C=C(O)[C@@](C)(F)[C@@H](O)CP1SS1",
      "barrier": 95,
      "reaction_energy": -87,
      "error": 4,
      "type": "addition"
    },
    {
      "product": "C=C(O)[C@@](C)(F)[C@H](O)CP1SS1",
      "barrier": 106,
      "reaction_energy": -80,
      "error": 4,
      "type": "addition"
    },
    {
      "product": "CC(=O)C(C)(F)OCCP1SS1",
      "barrier": 163,
      "reaction_energy": -108,
      "error": 4,
      "type": "addition"
    }
  ]
}

{
  "reactant": "N[C@@H]1C[C@H]([SiH3])N1",
  "reactions_kj_mol": [
    {
      "product": "N=CCC(N)[SiH3]",
      "barrier": 243,
      "reaction_energy": -29,
      "error": 2
    },
    {
      "product": "C=C[SiH3].N=CN",
      "barrier": 246,
      "reaction_energy": 9,
      "error": 2,
      "type": "retro-[2+2] cycloaddition"
    },
    {
      "product": "NC1CC[SiH2]N1",
      "barrier": 248,
      "reaction_energy": -193,
      "error": 2
    },
    {
      "product": "N.[SiH3]C1CC=N1",
      "barrier": 260,
      "reaction_energy": 66,
      "error": 2,
      "type": "loss of ammonia"
    },
    {
      "product": "N.[SiH3]C1C=CN1",
      "barrier": 307,
      "reaction_energy": 98,
      "error": 2,
      "type": "loss of ammonia"
    }
  ]
}

{
  "reactant": "CC1=C(Cl)NO1.OC/N=C1/CN1",
  "reactions_kj_mol": [
    {
      "product": "C[C@@]1(N(CO)C2=NC2)ON[C@H]1Cl",
      "barrier": 144,
      "reaction_energy": -150,
      "error": 4,
      "type": "addition"
    }
  ]
}

{
  "reactant": "C=C/C=C(\\O)[C@@]1(C)O[C@@H]1F",
  "reactions_kj_mol": [
    {
      "product": "C=CC/C(O)=C(/C)C(=O)F",
      "barrier": 209,
      "reaction_energy": -129,
      "error": 9
    }
  ]
}

{
  "reactant": "BrOOC1=CC1.C#C/C(S)=C\\O",
  "reactions_kj_mol": [
    {
      "product": "O[C@@H]1C(S)=C=C[C@]2(OOBr)C[C@H]12",
      "barrier": 77,
      "reaction_energy": -200,
      "error": 4,
      "type": "[4+2] cycloaddition"
    }
  ]
}

{
  "reactant": "C=C(C)C#CSCCC",
  "reactions_kj_mol": [
    {
      "product": "C=C(C)C=C=S.C=CC",
      "barrier": 168,
      "reaction_energy": 45,
      "error": 3,
      "type": "loss of propene"
    }
  ]
}

{
  "reactant": "CC(F)C(=N)S.CC1=C=[S+][C-]=C1C",
  "reactions_kj_mol": [
    {
      "product": "CC1=C(C)[C@@]2([C@@](C)(F)C(=N)S)S[C@@H]12",
      "barrier": 195,
      "reaction_energy": -265,
      "error": 4
    }
  ]
}

{
  "reactant": "C=C1C=C(O)C1.CPC1=C(C)NO1",
  "reactions_kj_mol": [
    {
      "product": "CP[C@@]12ON[C@]1(C)CC1=C[C@@]2(O)C1",
      "barrier": 138,
      "reaction_energy": -6,
      "error": 4,
      "type": "[4+2] cycloaddition"
    }
  ]
}